Calculated barriers (gas phase, no zero-point energy; relative to separate molecules; machine-learned potential, ±0.7 kcal/mol)

# CC(=O)NC#N.O=COO
1. CC(=O)NC(=N)OOC=O; activation energy 38.6 kcal/mol  (addition)